Computed reactions, easiest found (gas phase, no zero-point energy; reactants and products apart; closed-shell steps only; machine-learned potential, ±0.8 kcal/mol)

reactant: NOCC(O)O.O=C1CC1(F)F
product: CC(F)(F)C(=O)NOCC(O)O
barrier: 15.9 kcal/mol
reaction energy: -72.6 kcal/mol

reactant: NOCC(O)O.O=C1CC1(F)F
product: NOCC(O)OC(=O)CC(F)F
barrier: 34.7 kcal/mol
reaction energy: -71.9 kcal/mol

reactant: NOCC(O)O.O=C1CC1(F)F
product: NOCC(O)O.OC1=CC1(F)F
barrier: 36.2 kcal/mol
reaction energy: +3.0 kcal/mol

reactant: N#CCSCl.NOC(=S)Cl
product: NOC(=S)/N=C(\Cl)CSCl
barrier: 40.5 kcal/mol
reaction energy: -13.1 kcal/mol

reactant: N#CCSCl.NOC(=S)Cl
product: NOC(S)(Cl)N=C=CSCl
barrier: 41.6 kcal/mol
reaction energy: +13.7 kcal/mol